Calculated reactions (gas phase, electronic energies; relative to the pair in contact; ±0.4 kcal/mol)

Reactions of C=C[SiH2]N.[Cl-]
1. [CH2-]C(N)[SiH2]Cl; activation energy 47.8 kcal/mol
2. C=[C-][SiH2]Cl.N; activation energy 51.1 kcal/mol
3. NC[CH-][SiH2]Cl; activation energy 51.5 kcal/mol